Loss of water, calculated (gas phase, electronic energies; products apart; closed-shell steps only)

reaction energy, barrier in kJ/mol
- CN[C@@H]1C[C@@]1(C)N(O)[C@H](Cl)Br → CN[C@@H]1C[C@@]1(C)/N=C(/Cl)Br.O: -116 ± 3, 260 ± 3
- COC(P)/C=N/O → COC(P)C#N.O: -122 ± 2, 260 ± 2
- C/C=C1\COCC(O)C1 → C/C=C1/C=CCOC1.O: 47 ± 2, 293 ± 2
- COC1=C(CO)CC1O → C=C1CC(O)=C1OC.O: 35 ± 2, 309 ± 2
- C[C@@H](O)[C@H](C=N)C=S → C=CC(C=N)C=S.O: 76 ± 2, 315 ± 2